Calculated reactions (electronic energies, gas phase; relative to separate molecules; machine-learned potential)

CS[C@@:1]([C@@H](F)C=N)([NH2:2])[F:3] → CS[C:1](C(F)C=N)=[NH:2].[FH:3] (loss of hydrogen fluoride): broken C1–F3, N2–H4; formed F3–H4; activation energy 42.0 ± 0.6 kcal/mol

C[S:1][C@@:2](F)([C@@H](F)C=N)[NH2:3] → C[SH:1].N=CC(F)[C:2](F)=[NH:3] (loss of methanethiol): broken S1–C2, N3–H4; formed S1–H4; activation energy 54.3 ± 0.6 kcal/mol

CS[C@:1](F)([NH2:2])[C@@H:3](F)C=[NH:4] → CS[C:1](F)=[NH:2].F/[CH:3]=C/[NH2:4] (fragmentation): broken C1–C3, N2–H5; formed N4–H5; activation energy 56.6 ± 0.6 kcal/mol

CS[C@:1](F)([NH2:2])[C@@H:3](F)C=[NH:4] → CS[C:1](F)=[NH:2].F/[CH:3]=C\[NH2:4] (fragmentation): broken C1–C3, N2–H5; formed N4–H5; activation energy 57.6 ± 0.6 kcal/mol

CS[C@@](F)([C@@H](F)[CH:2]=[NH:3])[NH2:1] → CS[C@@]1(F)[C@@H](F)[C@@H:2]([NH2:3])[NH:1]1 (rearrangement): broken N1–H4; formed N1–C2, N3–H4; activation energy 71.7 ± 0.6 kcal/mol

C[C@H](N)[C@H](C=O)CN([NH:1]C)[SH:2] → C[C@H](N)[C@H](C=O)CN([NH2+:1]C)[S-:2] ([1,3] hydrogen shift): broken S2–H3; formed N1–H3; activation energy 31.2 ± 0.8 kcal/mol

C[C@H](N)[C@H](C=O)C[N:2]([NH:1]C)[SH:3] → C[C@H](N)[C@H](C=O)C/[N:2]=[N:1]/C.[SH2:3] (loss of hydrogen sulfide): broken N1–H4, N2–S3; formed S3–H4; activation energy 31.6 ± 0.8 kcal/mol

CNN(S)C[C@@H](C=O)[C@H:1]([CH3:2])[NH2:3] → CNN(S)CC(C=O)[CH:1]=[CH2:2].[NH3:3] (loss of ammonia): broken C1–N3, C2–H4; formed N3–H4; activation energy 73.0 ± 0.8 kcal/mol

CNN(S)C[C@@H:1](C=[O:2])[C@H](C)N → CNN(S)C/[C:1](=C/[OH:2])C(C)N ([1,3] hydrogen shift): broken C1–H3; formed O2–H3; activation energy 75.6 ± 0.8 kcal/mol

C[P:1](C#C[NH2:3])[NH2:2] → C[P:1]=C=C=[NH:3].[NH3:2] (loss of ammonia): broken P1–N2, N3–H4; formed N2–H4; activation energy 38.8 ± 0.4 kcal/mol

C[P:1](C#[C:3]N)[NH2:2] → C[P:1]12=[C-][C:3]1(N)[NH2+:2]2 (rearrangement): formed P1–C3, N2–C3; activation energy 49.5 ± 0.4 kcal/mol

NC#C[P:2]([CH3:1])[NH2:3] → NC#C[P:2]=[CH2:1].[NH3:3] (loss of ammonia): broken C1–H4, P2–N3; formed N3–H4; activation energy 60.9 ± 0.4 kcal/mol

C[P:1]([NH2:2])[C:3]#CN → C[P:1]=[NH:2].NC#[CH:3] (fragmentation): broken P1–C3, N2–H4; formed C3–H4; activation energy 69.4 ± 0.5 kcal/mol

CP(C#[C:2]N)[NH2:1] → CP(=C=[CH:2]N)=[NH:1] ([1,4] hydrogen shift): broken N1–H3; formed C2–H3; activation energy 71.3 ± 0.4 kcal/mol

CP(N)[C:1]#C[NH2:2] → CP(N)[CH:1]=C=[NH:2] (rearrangement): broken N2–H3; formed C1–H3; activation energy 73.4 ± 0.4 kcal/mol

C/[CH:2]=C(/F)N=O.C=[C:1]=NNSC → C=[C:1](/N=[NH+]\SC)[CH:2](C)/C(F)=N/[O-] (addition): formed C1–C2; activation energy 12.7 ± 0.8 kcal/mol

C/[CH:2]=C(/F)N=O.CSNN=C=[CH2:1] → CS/[NH+]=N/C#[CH:1].C[CH2:2]/C(F)=N/[O-] (hydrogen transfer between molecules): broken C1–H3; formed H3–C2; activation energy 45.0 ± 2.2 kcal/mol